Calculated relative energies of isomers, kcal/mol (gas phase, no zero-point energy; best shapes found; from a machine-learned potential)

isomer,energy
O=C1CNC(Cl)(Cl)C1,0.0
O=C1CNC1(Cl)CCl,20.6 ± 0.6
O=C(CCl)CN[C]Cl,41.9 ± 0.6
O[C@]12CN1[C@@]2(Cl)CCl,48.9 ± 0.6

isomer,energy
C[C@H]1[C@H]2CO[C@](C)(O)[C@@]12C,0.0
C=CC(C)(CCO)C(C)=O,5.9 ± 0.4
C/C(O)=C(\C)C(C)/C=C\O,6.6 ± 0.4
CC(=O)[C@@]1(C)[C@@H](C)[C@H]1CO,7.4 ± 0.4
C=C(O)[C@@]1(C)[C@@H](C)[C@H]1CO,17.0 ± 0.4

isomer,energy
O=CC/C=C(\O)CO,0.0
O=C/C=C\C(O)CO,3.2 ± 0.3
OCC1C=CCOO1,58.4 ± 0.3

isomer,energy
CC1=NSCCC1,0.0
CC1=CCC[SH+][N-]1,38.9 ± 0.5
C=CCC(C)N=S,41.3 ± 2.1